Isomers by computed energy, kJ/mol (gas phase, no zero-point energy; best shapes found; machine-learned potential, ±3 kJ/mol)

isomer,energy
CC1=NC[C@@H](C)S[C@@]1(C)Cl,0
C=C1NC[C@@H](C)S[C@@]1(C)Cl,25
C=CS[C@@](C)(Cl)[C@H](C)N=C,106

---

isomer,energy
O=CSC=C=CSP=O,0
O=CSC#CC1SP1O,2
O=CSC#CC(S)P=O,89
O=CSC1=C=CSP1O,112